Calculated reactions, lowest barriers found (gas phase, electronic energies; relative to separate molecules; products apart, ions in contact; from a machine-learned potential)

Start: C/C=C1\BCS1.OC1=C(S)CC1
→ CCC1=[S+]C[BH-]1C1(O)CCC1=S: Ea = 8 ± 1 kcal/mol, reaction energy -16 ± 1 kcal/mol

Start: CC(BC(N)=O)=C=N
→ C/C(=[BH-]/C(N)=[OH+])C#N: Ea = 10 ± 1 kcal/mol, reaction energy -10 ± 1 kcal/mol
→ CC(BC(=N)O)=C=N: Ea = 43 ± 1 kcal/mol, reaction energy 9 ± 1 kcal/mol
→ C=C1[BH-](C(N)=[OH+])C1=N: Ea = 55 ± 1 kcal/mol, reaction energy 38 ± 1 kcal/mol
→ CC(C#N)[BH-]1[O+]=C1N: Ea = 62 ± 1 kcal/mol, reaction energy -15 ± 1 kcal/mol
→ CC(=C=N)B1OC1N: Ea = 63 ± 1 kcal/mol, reaction energy 1 ± 1 kcal/mol

Start: C=C=C1CC(F)(CN)NC1=C
→ C=C=C1CC(CN)=NC1=C.F: Ea = 39 ± 1 kcal/mol, reaction energy 13 ± 1 kcal/mol
→ C=C1NCC2(F)CC1=C(C)N2: Ea = 60 ± 1 kcal/mol, reaction energy 13 ± 1 kcal/mol
→ C=C=C1C[C@@]2(F)CN[C@]1(C)N2: Ea = 67 ± 1 kcal/mol, reaction energy 2 ± 1 kcal/mol
→ C=CC1=C2CNCC(F)(C1)N2: Ea = 74 ± 1 kcal/mol, reaction energy 14 ± 1 kcal/mol
→ C=C=C1C[C-](F)[NH2+]C1=C.C=N: Ea = 88 ± 1 kcal/mol, reaction energy 98 ± 1 kcal/mol
→ C=C=C1CC(F)=NC1=C.CN: Ea = 104 ± 1 kcal/mol, reaction energy 24 ± 1 kcal/mol
→ C=C=C(C)C(=C)/N=C(\F)CN: Ea = 110 ± 1 kcal/mol, reaction energy 15 ± 1 kcal/mol
→ C=C=C(C)C(=C)/N=C(/F)CN: Ea = 116 ± 1 kcal/mol, reaction energy 17 ± 1 kcal/mol

Start: P/C=C/c1ccc(Cl)cc1
→ Clc1ccc(C2CP2)cc1: Ea = 46 ± 2 kcal/mol, reaction energy -1 ± 1 kcal/mol
→ P=C[C@@H]1C2=CC=C(Cl)C[C@@H]21: Ea = 101 ± 1 kcal/mol, reaction energy 63 ± 1 kcal/mol
→ C1=CP1.Clc1ccccc1: Ea = 102 ± 1 kcal/mol, reaction energy 43 ± 1 kcal/mol

Start: OC1=C=C/C(=C\P)C=C1
→ O=C1C=CC(=CP)C=C1: Ea = 15 ± 2 kcal/mol, reaction energy -54 ± 2 kcal/mol
→ O=C1C=CC2(CP)C=C12: Ea = 61 ± 2 kcal/mol, reaction energy 13 ± 2 kcal/mol
→ O[C@@]12C=C[C@@]34[C@H](P)[C@]31[C@H]42: Ea = 82 ± 2 kcal/mol, reaction energy 56 ± 2 kcal/mol

Start: C[C@@H]1C[C@@H]1[CH+]C1CCC1
→ C=C.[CH2+]/C=C/[C@H]1C[C@H]1C: Ea = 32 ± 1 kcal/mol, reaction energy 16 ± 1 kcal/mol

Start: C[C@@]12C[C@@H]1C(=O)[C@@H](N)N2
→ C[C@@]12C[C@@H]1C(=O)C=N2.N: Ea = 53 ± 1 kcal/mol, reaction energy 11 ± 1 kcal/mol
→ CC1=NC(N)C(=O)CC1: Ea = 77 ± 1 kcal/mol, reaction energy -15 ± 1 kcal/mol

Start: C=CC(OC(C)=N)[N+](=O)[O-]
→ CC(=N)O/C=C/CON=O: Ea = 38 ± 1 kcal/mol, reaction energy 2 ± 1 kcal/mol
→ C=CC=O.CC#N.O=NO: Ea = 42 ± 1 kcal/mol, reaction energy 16 ± 1 kcal/mol
→ CC(=N)O/C=C\CON=O: Ea = 42 ± 1 kcal/mol, reaction energy 3 ± 1 kcal/mol
→ C=CC(ON=O)OC(C)=N: Ea = 52 ± 1 kcal/mol, reaction energy -1 ± 1 kcal/mol
→ C=C/C(OC(C)=N)=[N+](/[O-])O: Ea = 67 ± 1 kcal/mol, reaction energy 12 ± 1 kcal/mol

Start: ClCC1=NNO1.O=CC1=[PH]2N=C12
→ [O-]/C=C1\[PH]2=NC12[N+]1=C(CCl)ON1: Ea = -3 ± 1 kcal/mol, reaction energy -14 ± 1 kcal/mol

Start: CCB1C=C/C(=N/F)SC1
→ CCB1CC=C/C(=N/F)S1: Ea = 50 ± 1 kcal/mol, reaction energy -19 ± 1 kcal/mol
→ CCB1C=[S+]C([N-]F)=CC1: Ea = 50 ± 1 kcal/mol, reaction energy 45 ± 2 kcal/mol
→ CC[B-]1(F)C=CN=C=[S+]C1: Ea = 64 ± 1 kcal/mol, reaction energy -19 ± 1 kcal/mol
→ CCB1C=C/C(=N/F)CS1: Ea = 78 ± 1 kcal/mol, reaction energy -18 ± 1 kcal/mol
→ CCB1C=CN=C(F)SC1: Ea = 79 ± 1 kcal/mol, reaction energy -33 ± 1 kcal/mol
→ CCCB1C=C/C(=N/F)S1: Ea = 84 ± 1 kcal/mol, reaction energy -20 ± 1 kcal/mol

Start: [NH+]#CCc1ccc(C(F)(F)F)cc1
→ N=C[CH+]c1ccc(C(F)(F)F)cc1: Ea = 46 ± 1 kcal/mol, reaction energy 20 ± 1 kcal/mol

Start: C=C(Cl)OC(C)=C(C)C
→ C=C(C)[C@@]1(C)O[C@]1(C)Cl: Ea = 50 ± 1 kcal/mol, reaction energy -2 ± 1 kcal/mol
→ C=C=C(C)C.CC(=O)Cl: Ea = 52 ± 1 kcal/mol, reaction energy 9 ± 1 kcal/mol
→ C#CCl.CC(=O)C(C)C: Ea = 66 ± 1 kcal/mol, reaction energy 27 ± 1 kcal/mol
→ C[C-]1[O+]=C(Cl)CC1(C)C: Ea = 67 ± 2 kcal/mol, reaction energy 27 ± 2 kcal/mol